Calculated barriers for different R in [R]C=CC=O with water (addition) (gas phase, electronic energies; relative to separate molecules; lowest routes found)

R = methoxy: CO/C=C/C=O.O → COC(O)CC=O

barrier, reaction energy (kcal/mol)
R = methoxycarbonyl, 49.6 ± 0.4, -11.2 ± 0.4
R = 2-thienyl, 54.4 ± 0.7, -6.8 ± 0.7
R = cyanomethyl, 52.0 ± 0.6, -14.2 ± 0.6
R = 2-furyl, 49.1 ± 0.4, -5.8 ± 0.4
R = methoxy, 45.5 ± 0.3, -12.8 ± 0.3
R = acetoxy, 48.3 ± 0.4, -18.0 ± 0.4
R = tert-butyl, 50.3 ± 0.4, -10.9 ± 0.4
R = 4-(trifluoromethyl)phenyl, 54.4 ± 1.1, -9.4 ± 1.1